Computed reactions and their energies (gas phase, electronic energies; products apart; closed-shell steps only)

Start: OC#CC1OCO1

| product | reaction energy (kcal/mol) | kind |
|---|---|---|
| C=O.O=CC#CO | -4.1 ± 0.3 | retro-[2+2] cycloaddition |
| O=C=C=COCO | -37.9 ± 0.3 |  |
| O=COC=C=CO | -41.2 ± 0.3 |  |
| O=C=CC1OCO1 | -35.0 ± 0.3 |  |

Start: NCC(CC=O)CC1CCC1

| product | reaction energy (kcal/mol) | kind |
|---|---|---|
| O[C@H]1C[C@H](CC2CCC2)CN1 | -5.8 ± 0.8 |  |
| CC1CCC1.NC/C=C/C=O | 19.7 ± 0.8 |  |

Start: COC=C=CC(C)C

| product | reaction energy (kcal/mol) | kind |
|---|---|---|
| C#CCC(C)C.C=O | 11.1 ± 0.3 | loss of formaldehyde |
| C#CCOC.C=CC | 30.5 ± 0.3 | loss of propene |
| C/C(C=O)=C/C(C)C | -35.5 ± 0.3 | [1,3] shift of a group |
| CC1C=C=CC1.CO | 51.5 ± 2.0 | loss of methanol |

Start: O=CCC(Br)CB(O)O

| product | reaction energy (kcal/mol) | kind |
|---|---|---|
| Br.O=C/C=C/CB(O)O | 17.6 ± 0.6 | loss of hydrogen bromide |
| Br.O=CC/C=C/B(O)O | 21.1 ± 0.7 | loss of hydrogen bromide |
| C=CO.OB(O)/C=C\Br | 30.4 ± 0.6 |  |
| O=CC(Br)CCB(O)O | 3.1 ± 0.6 |  |
| O/C=C/C(Br)CB(O)O | 4.7 ± 0.6 | [1,3] hydrogen shift |
| OB(O)[C@H]1[C@H](O)C[C@H]1Br | 10.9 ± 0.6 |  |

Start: C=C1CCOC(=C)C1N

| product | reaction energy (kcal/mol) | kind |
|---|---|---|
| C=CC(=C)C(N)C(C)=O | -5.6 ± 0.6 |  |
| C=CC(=C)C(N)C(=C)O | 7.5 ± 0.6 |  |
| N[C@H]1[C@@]23CCO[C@@]12CC3 | 28.5 ± 0.6 |  |
| C=C1CCO[C@H]2C[C@@]12N | 10.9 ± 0.6 |  |

Start: CC[C@H]1CSC[Si@@H](C)O1

| product | reaction energy (kcal/mol) | kind |
|---|---|---|
| CCC1CS[Si](C)(C)O1 | -26.4 ± 0.6 |  |
| CC[C@H]1CS[Si@@H](CC)O1 | -11.5 ± 0.6 |  |
| CCC(=O)CSC[SiH2]C | 38.7 ± 0.6 |  |
| CCCCSC[Si](C)=O | 22.2 ± 0.6 |  |
| CCC[C@@H]1O[Si@H](C)CS1 | 2.4 ± 0.6 |  |
| C=[SiH]OC(CC)CSC | 57.4 ± 0.6 |  |

Start: CC1(F)C(=S)C1=C=C=O

| product | reaction energy (kcal/mol) | kind |
|---|---|---|
| C/C(F)=C1/SC1=C=C=O | -23.0 ± 2.1 | [1,3] shift of a group |
| C/C(F)=C1\SC1=C=C=O | -21.3 ± 2.1 | [1,3] shift of a group |

Start: CC(C)C1=C(N)C1(C)F

| product | reaction energy (kcal/mol) | kind |
|---|---|---|
| CC1=C(C(C)C)C1=N.F | 14.1 ± 0.7 | loss of hydrogen fluoride |
| C/C(F)=C(\[C]N)C(C)C | 9.3 ± 0.7 | ring opening |
| C/C(F)=C(/C=N)C(C)C | -23.3 ± 0.7 |  |
| CC(C)[C@H]1C(=N)[C@]1(C)F | 1.4 ± 0.7 |  |